Addition, calculated (gas phase, no zero-point energy; relative to separate molecules; closed-shell steps only)

(barrier, reaction energy; kcal/mol)
C/C=C/C=C=O.SC1=C(Cl)SC1 | C/C=C/C=C(/[O-])C1(Cl)SCC1=[SH+] | 35.3 ± 2.2 | 13.9 ± 2.2
C=CC(P)CBr.O/C=C\C(F)=S | C[C@@H]([C@H](C=O)C(F)=S)[C@@H](P)CBr | 38.4 ± 0.8 | -16.5 ± 0.8
C=CCPC.OC(=S)CCS | CPCC(C)SCCC(O)=S | 44.8 ± 0.8 | -23.1 ± 0.8
C=C(C)CN1NN1.CSCC(=O)S | CSCC(=S)OC(C)(C)CN1NN1 | 28.4 ± 0.9 | -11.4 ± 0.9
CON.Cc1nc(=O)o[nH]1 | CONC1(C)NOC(=O)N1 | 36.7 ± 0.7 | -14.6 ± 0.7
CCP(O)CS.Cc1c[nH]cn1 | CCP(O)[C@@H](S)[C@H]1N=C(C)CN1 | 57.7 ± 0.9 | 1.6 ± 0.8